Computed barriers for different R in [R]CC=N with hydrogen chloride (addition) (electronic energies, gas phase; relative to separate molecules; lowest routes found)

R = vinyl: C=CCC=N.Cl → C=CCC(N)Cl

barrier, kcal/mol
Cl.N=CC[SiH3] → NC(Cl)C[SiH3]: 2.7 ± 0.4
Cl.N=CCC1CC1 → NC(Cl)CC1CC1: 6.1 ± 0.5
C=CCC=N.Cl → C=CCC(N)Cl: 6.9 ± 0.5
C=CCCC=N.Cl → C=CCCC(N)Cl: 7.0 ± 0.5
CC=N.Cl → CC(N)Cl: 7.1 ± 0.3
CS(=O)CC=N.Cl → CS(=O)CC(N)Cl: 13.1 ± 0.5
Cl.N=CCOC(F)(F)F → NC(Cl)COC(F)(F)F: 14.1 ± 0.7